Computed reactions and their energies (gas phase, electronic energies; reactants and products apart; ±3 kJ/mol)

reaction, reaction energy (kJ/mol)
CCCCSC(C)=S>>C=CCC.CC(=S)S  114
CCCCSC(C)=S>>C=C(S)SCCCC  56
CCCCSC(C)=S>>C[C@H]1CCS[C@@]1(C)S  -33
CCCCSC(C)=S>>C=C=S.CCCCS  154
CCCCSC(C)=S>>CC[C@H]1CS[C@@]1(C)S  34
CCCCSC(C)=S>>CC(=S)C(C)CCS  32
C=C=C(F)[C@]1(Cl)S[C@H]1C>>C=C1SC(C)C(Cl)=C1F  -161
C=C=C(F)[C@]1(Cl)S[C@H]1C>>C=C/C(F)=C(/Cl)C(C)=S  -83
C=C=C(F)[C@]1(Cl)S[C@H]1C>>C=C=C(F)/C(Cl)=C(/C)S  -5
C=C=C(F)[C@]1(Cl)S[C@H]1C>>C=C=C(F)C(=S)C(C)Cl  -17
C=C=C(F)[C@]1(Cl)S[C@H]1C>>C#C/C(F)=C(\Cl)C(C)S  1
C=C=C(F)[C@]1(Cl)S[C@H]1C>>C=C=C(F)C(S)(Cl)C=C  35
CC(=O)OCN.Cn1onc(N)c1=N>>Cn1onc(NC(C)(O)OCN)c1=N  26
CCCC(=O)Cl.Cn1[nH]n(F)[nH]s1>>CCCC(O)(Cl)n1sn(C)[nH]n1F  -16